Addition: 6 computed examples (electronic energies, gas phase; relative to separate molecules; closed-shell steps only; from a machine-learned potential, ±0.04 eV)

(barrier, reaction energy; eV)
NN=C=C=O.NSC(F)=C=S | N/N=C(C#[O+])\C([S-])=C(/F)SN | 0.00 | -1.55
C[SiH](C)N=N.N/C=C(/N)Br | C[SiH](C)NNC(N)C(=N)Br | 0.45 | -1.48
C=C1C(=O)C1P.O=C1C(F)=C1S | C[C@@]1([C@@]2(F)C(=O)C2=S)C(=O)[C@H]1P | 1.10 | -0.99
C/N=C(/N)O.F/C=C/C(S)N1OS1 | CN(C(=N)O)[C@@H](F)C[C@H](S)N1OS1 | 1.16 | -1.15
C#CC1CC=N1.O=CNC(=O)F | O=C/N=C(/F)O/C=C/C1CC=N1 | 2.44 | -0.10
C1CN2CC1C2.N#CC1=C[SiH2]1 | N=C=C1[SiH2]C1C12CCN(C1)C2 | 3.54 | -0.23